Computed reactant, transition state and product (gas phase, electronic energies; ±0.03 eV)

OC(=S)C1OCCC[SiH2]1 → O=C(S)C1OCCC[SiH2]1 ([1,3] hydrogen shift)

Reactant (Å):
O -1.84 1.05 2.36
C -2.03 0.30 1.26
S -3.49 -0.05 0.66
C -0.70 -0.09 0.71
O -0.85 -0.95 -0.40
C 0.34 -1.67 -0.71
C 1.60 -0.81 -0.75
C 1.31 0.61 -1.26
Si 0.24 1.43 0.03
H -2.72 1.31 2.67
H -0.14 -0.56 1.52
H 0.47 -2.49 0.01
H 0.15 -2.10 -1.69
H 2.33 -1.32 -1.38
H 2.05 -0.75 0.25
H 0.79 0.57 -2.22
H 2.24 1.16 -1.41
H 1.05 2.07 1.09
H -0.73 2.40 -0.51

Transition state (Å), 1.21 eV above it:
O -1.92 1.09 2.42
C -1.90 0.36 1.37
S -3.47 0.05 0.82
C -0.61 -0.05 0.78
O -0.83 -0.92 -0.32
C 0.32 -1.66 -0.70
C 1.60 -0.82 -0.77
C 1.33 0.61 -1.26
Si 0.32 1.46 0.06
H -3.23 0.97 2.17
H -0.03 -0.54 1.57
H 0.46 -2.49 -0.01
H 0.08 -2.06 -1.68
H 2.30 -1.34 -1.43
H 2.08 -0.78 0.21
H 0.77 0.58 -2.20
H 2.26 1.14 -1.45
H 1.18 2.08 1.10
H -0.66 2.43 -0.45

Product (Å), at -0.17 eV:
O -1.75 1.23 2.49
C -1.78 0.49 1.54
S -3.28 -0.11 0.81
C -0.52 0.02 0.87
O -0.84 -0.82 -0.23
C 0.26 -1.62 -0.67
C 1.57 -0.84 -0.82
C 1.34 0.61 -1.27
Si 0.46 1.49 0.13
H -4.03 0.58 1.67
H 0.06 -0.51 1.63
H 0.40 -2.45 0.02
H -0.06 -2.01 -1.63
H 2.20 -1.38 -1.53
H 2.11 -0.84 0.13
H 0.73 0.63 -2.18
H 2.29 1.09 -1.51
H 1.40 2.05 1.11
H -0.49 2.52 -0.32

Bond lengths, start to saddle to product (Å; atoms in order): O1-H10 0.97, 1.34, 2.51; S3-H10 2.55, 1.65, 1.34